Retro-[4+2] cycloaddition, calculated (electronic energies, gas phase; products apart)

reaction energy in kcal/mol
C[C@H]1C=C=NO[C@@H]1CBr | C/C=C/C#N.O=CCBr | -62.0 ± 0.7
CC1=CCOCC1O | C=C/C(C)=C/O.C=O | 27.7 ± 0.4
C=C(C)C1=C=C(N)NCO1 | C=C(C)C#CC(=N)N.C=O | 6.0 ± 0.7
S=C1CC=CCO1 | C=CC=C.O=C=S | -6.1 ± 0.5
CC1C=C=C(C(C)(S)S)CO1 | C/C=C\C#CC(C)(S)S.C=O | 5.6 ± 0.8
N=CP1=CC(=[NH2+])COC=1[O-] | C=C(N)/C=P\C=N.O=C=O | -0.5 ± 0.7